Computed barriers for different R in [R]C=CC=C with formic acid (addition) (gas phase, electronic energies; relative to separate molecules; lowest routes found)

R = 2-thienyl: C=C/C=C/c1cccs1.O=CO → CC(/C=C/c1cccs1)OC=O

barrier, kJ/mol
C=C/C=C/OC.O=CO → CO/C=C/C(C)OC=O: 141 ± 2
C=CC=C.O=CO → C=CC(C)OC=O: 148 ± 1
C=C/C=C/CCl.O=CO → CC(/C=C/CCl)OC=O: 149 ± 3
C=C/C=C/[Si](C)(C)C.O=CO → CC(/C=C/[Si](C)(C)C)OC=O: 150 ± 3
C=C/C=C/c1cccs1.O=CO → CC(/C=C/c1cccs1)OC=O: 151 ± 4
C=C/C=C/Br.O=CO → CC(/C=C/Br)OC=O: 151 ± 2